Calculated reaction energies (gas phase, electronic energies; reactants and products apart; closed-shell steps only; machine-learned potential, ±2 kJ/mol)

product, reaction energy (kJ/mol)

F[C@H]1C(=S)[C@]12CN2
F/C=C(\[S-])C1=[NH+]C1	22
N=CC1=C(S)C1F	-95
F/C(C=S)=C1/CN1	-90
C=C(Cl)COC(=C)C
C=C(Cl)CCC(C)=O	-87
CC1CCC(Cl)=CO1	-86
C#CCOC(=C)C.Cl	140
CC1(C)C=C(Cl)CO1	-67
C=C(Cl)CO.C=C=C	146
CBSCC(O)CC
CBSC/C=C/C.O	59
CBSC.CCC=O	63
CBSCC=O.CC	69
CC(C)[C@](C)([C@@H](O)F)N(C)C
CC(C)C(C)(C=O)N(C)C.F	34
C[C@]1([SiH3])COC[C@@H]1Cl
C=C(C)C(Cl)CO[SiH3]	-69
CC1([SiH3])C=COC1.Cl	59
CC(C)([SiH3])C(Cl)C=O	-10
C=C(Cl)C(C)([SiH3])CO	30
C[C@@]1([C@@H](Cl)CO)C[SiH2]1	52
C=C1S[C@H]2C[C@@]12C(=O)NC
C=C(S)C1(C(=O)NC)C=C1	112
C[C@H](N)[C@H](N)C(C)(C)N
CC(N)[C-](N)C(C)(C)[NH3+]	274
C=CC(N)C(C)(C)N.N	65
CC(SN)C(=O)O
CC1SNC1(O)O	98
CCSN.O=C=O	-20
CC(SN)=C(O)O	82
CC(=C=O)SN.O	146
C=C=CCSC(C)O
C=CC=C.CC(O)=S	-39
C=C=CCS.CC=O	58
C=C[C@H]1CS[C@@H](C)O1	-97
C=C1CCSC(C)O1	-113
C=CC(=C)O.CC=S	17
C#CC=C.CC(O)S	93
C=C=CCSC=C.O	63
C.C=C=CCSC=O	23
C/C(O)=C(\N)Br.O=C1CCCO1
C[C@](O)(C(=N)Br)[C@]1(O)CCCO1	-39
CC(=O)[C@](N)(Br)[C@@]1(O)CCCO1	-61
CC(=O)[C@](N)(Br)[C@]1(O)CCCO1	-82
C/C(OC(=O)CCCO)=C(\N)Br	-16
C/C(O)=C(/Br)NC(=O)CCCO	-46
NCC1(CF)CO1
NCC(C=O)CF	-80
N/C=C(/CO)CF	-61
N/C=C(\CO)CF	-64
NC/C(=C/F)CO	-34
NCC1(F)COC1	-9
C=C(CN)OCF	-39
C=C(C#N)C1(Cl)OCCC1=O
C/C(C#N)=C(/Cl)C(=O)CC=O	5
C=C(C#N)C1(Cl)[OH+]CC=C1[O-]	275
C=COC(Cl)(C=O)C(=C)C#N	119